Addition, calculated barrier and reaction energy (electronic energies, gas phase; relative to the pair in contact; ±0.7 kcal/mol)

barrier, reaction energy in kcal/mol
- C=CCCC(C)=[OH+].O → C=CCCC(C)(O)[OH2+]: 30, 8
- C=[N+]([O-])[O-].CC(=O)N/C=C/O → CC([O-])(C[N+](=O)[O-])N/C=C/O: 35, 28
- C=C=CCO.C[S+]=O → C#CC(CO)[S+](C)O: 1, -26
- C=[N+]([O-])[O-].CC(=O)N/C=C/O → CC(=O)/[NH+]=C\C(O)CN([O-])[O-]: 36, 24